Computed reactions, easiest found (gas phase, electronic energies; products apart)

product, barrier, reaction energy (kJ/mol)

**C=C=C(C)OCCl**
CC#CC.O=CCl	191 ± 2	-4 ± 2
C=CC(=C)OCCl	289 ± 2	-52 ± 2  ([1,3] hydrogen shift)
CC1=C(OCCl)C1	353 ± 9	86 ± 2